Computed activation energies (gas phase, electronic energies; machine-learned potential, ±0.6 kcal/mol)

C=NN(CO)C(C)(C)C

| product | barrier (kcal/mol) | kind |
|---|---|---|
| C/N=N/C(C)(C)C.C=O | 38.1 | loss of formaldehyde |
| C=NNC(C)(C)C.C=O | 42.1 | loss of formaldehyde |
| C=O.C=[NH+][N-]C(C)(C)C | 44.6 | loss of formaldehyde |
| C/N=N/CO.C=C(C)C | 53.4 |  |
| C#N.CC(C)(C)NCO | 55.4 | loss of hydrogen cyanide |
| C=NN(CO)CC(C)C | 103.1 |  |